Computed activation energies (gas phase, electronic energies; relative to separate molecules; closed-shell steps only)

COC1(CO)C=C(C)C1

| product | barrier (kcal/mol) |
|---|---|
| C=C(C)/C=C(\CO)OC | 30.8 ± 0.4 |
| C=O.CC1C=C(CO)C1 | 48.8 ± 0.4 |
| CO[C@@]12CO[C@@](C)(C1)C2 | 69.9 ± 0.4 |
| CO[C@]12CO[C@H]1[C@H](C)C2 | 75.0 ± 0.4 |
| CC1=CC(CO)=C1.CO | 78.6 ± 0.4 |


C=CCC([O-])(O)F

| product | barrier (kcal/mol) |
|---|---|
| C=C/C=C(\[O-])F.O | 28.7 ± 0.5 |
| [CH2-]/C=C/C(O)(O)F | 47.8 ± 0.5 |


C=C(NN)OC=O

| product | barrier (kcal/mol) |
|---|---|
| C=C=NN.O=CO | 35.9 ± 0.5 |
| NNC(=O)CC=O | 37.1 ± 0.5 |
| C=C1NNC(O)O1 | 40.5 ± 0.5 |
| C/C(=N/N)OC=O | 57.2 ± 0.5 |
| N/N=C1\CC(O)O1 | 60.1 ± 0.5 |


C[Si@H]1C[C@H]1O.NOC12CN1C2

| product | barrier (kcal/mol) |
|---|---|
| C[C@@H](O)[Si@@H](C)NOC12CN1C2 | 28.7 ± 0.8 |


C=C1CCC(Cl)CC1

| product | barrier (kcal/mol) |
|---|---|
| C=C1CC=CCC1.Cl | 57.2 ± 0.6 |
| C=C(C)CCC(=C)Cl | 72.8 ± 2.1 |
| C=C1CCC(CCl)C1 | 74.5 ± 0.6 |


CO[C@]1(C)NCN[C@H]1SC

| product | barrier (kcal/mol) |
|---|---|
| CO.CSC1NCN=C1C | 49.9 ± 0.7 |
| C=C1NCNC1SC.CO | 54.7 ± 0.7 |
| C=N[C@@H](SC)[C@@](C)(N)OC | 62.1 ± 0.7 |
| CO/C(C)=C(/NCN)SC | 88.1 ± 0.7 |


C/C([O-])=C\[N+](C)=O

| product | barrier (kcal/mol) |
|---|---|
| C=C([O-])/C=[N+](/C)O | 36.6 ± 0.5 |
| CC(O)=C=[N+](C)[O-] | 69.0 ± 0.5 |
| CO/N=C\C(C)=O | 74.6 ± 0.5 |


C[BH2-]OC1=[NH+]C(=O)C=C1C(F)(F)F

| product | barrier (kcal/mol) |
|---|---|
| CBOC1NC(=O)C=C1C(F)(F)F | 17.4 ± 0.9 |


N[SiH]1CCCCO1

| product | barrier (kcal/mol) |
|---|---|
| N[SiH2]CCCC=O | 71.8 ± 0.5 |
| CCCCO[SiH]=N | 76.9 ± 0.5 |
| C=CCC[SiH](N)O | 77.1 ± 0.5 |
| CCCC[Si](N)=O | 80.1 ± 0.5 |
| C[C@H]1CC[Si@H](N)O1 | 93.0 ± 0.5 |
| N[Si]1(O)CCCC1 | 104.9 ± 2.1 |


C#CC(/C=N/NC)CC

| product | barrier (kcal/mol) |
|---|---|
| C#CC(/[C-]=N/[NH2+]C)CC | 57.3 ± 0.6 |
| C=C.C=C=C/C=N/NC | 60.7 ± 0.6 |


C=CC1C=C1N

| product | barrier (kcal/mol) |
|---|---|
| C=C/C=C\[C]N | 28.0 ± 0.4 |
| C/C=C/C=C=N | 41.3 ± 0.4 |
| C#C.NC1=CC1 | 65.8 ± 0.4 |


CN(CCl)NNN

| product | barrier (kcal/mol) |
|---|---|
| CN1C[NH+]([H-]Cl)NN1 | 16.5 ± 0.5 |
| CN(CCl)N=N.N | 53.1 ± 0.5 |
| CNCCl.N=NN | 56.3 ± 0.5 |